Calculated reactions, lowest barriers found (gas phase, electronic energies; reactants and products apart; closed-shell steps only; machine-learned potential, ±0.6 kcal/mol)

# BO.CC(=O)B(O)O
1. CC(=O)B(O)O[BH2-][OH2+]; barrier 18.7 kcal/mol; ΔE = -10.5 kcal/mol
2. BOC(C)(O)B(O)O; barrier 36.2 kcal/mol; ΔE = -6.0 kcal/mol
3. BOB(O)O.C.[C-]#[O+]; barrier 47.5 kcal/mol; ΔE = -23.9 kcal/mol

# O=C(Cl)C(Cl)(CO)CCl
1. C=O.O/C(Cl)=C(/Cl)CCl; barrier 44.4 kcal/mol; ΔE = 36.9 kcal/mol
2. C=O.O/C(Cl)=C(\Cl)CCl; barrier 47.5 kcal/mol; ΔE = 34.5 kcal/mol
3. O[C@@]1(Cl)OC[C@@]1(Cl)CCl; barrier 57.5 kcal/mol; ΔE = 15.1 kcal/mol
4. Cl.O=C(Cl)/C(=C/Cl)CO; barrier 62.0 kcal/mol; ΔE = 12.8 kcal/mol
5. Cl.O=C(Cl)/C(=C\Cl)CO; barrier 67.2 kcal/mol; ΔE = 18.0 kcal/mol
6. Cl.O=C(Cl)/C(=C\O)CCl; barrier 67.8 kcal/mol; ΔE = 1.2 kcal/mol
7. O=C(Cl)C(O)(CCl)CCl; barrier 68.4 kcal/mol; ΔE = -3.8 kcal/mol

# CCC/C=C\C(F)(F)F
1. C=C.C=CCC(F)(F)F; barrier 59.0 kcal/mol; ΔE = 23.5 kcal/mol
2. CC/C=C/C=C(F)F.F; barrier 71.1 kcal/mol; ΔE = 23.3 kcal/mol
3. CCCC=C=C(F)F.F; barrier 84.5 kcal/mol; ΔE = 45.7 kcal/mol
4. C#CC(F)(F)F.CCC; barrier 110.9 kcal/mol; ΔE = 43.5 kcal/mol